Easiest reactions found, calculated (gas phase, electronic energies; reactants and products apart; closed-shell steps only)

product, barrier, reaction energy (kcal/mol)

COC1C(=O)C1(C)C
COC=C(C)C.[C-]#[O+]	32.1 ± 0.3	-23.9 ± 0.3  (retro-[2+1] cycloaddition)
COC(C=O)=C(C)C	57.3 ± 0.3	-25.2 ± 0.3


CC1=C(N=S)N(C)O1.CC1SON1C
C[C@@H]1SON1C[C@]1(C)ON(C)/C1=N/S	37.7 ± 2.3	-36.7 ± 2.2  (addition)


NC1=CCCC12CSO2
NC1=CCCC12CS2=O	34.6 ± 2.1	-4.8 ± 0.6  ([1,2] shift of a group)
C=S.NC1=CCCC1=O	48.2 ± 0.6	-6.4 ± 0.6  (retro-[2+2] cycloaddition)
CSOC1=C(N)C=CC1	65.8 ± 0.6	+1.7 ± 0.6


C=C(CCC)C(C)C#CNC
C=C(CCC)/C(C)=C\[C]NC	61.4 ± 0.8	+8.9 ± 0.8  ([1,2] hydrogen shift)